Calculated reactions, lowest barriers found (gas phase, electronic energies; machine-learned potential, ±0.6 kcal/mol)

reaction, reaction energy, barrier (kcal/mol)
COC/[O+]=C\C=C\[SiH3] -> C/[O+]=C\O/C=C\C[SiH3] | -8.2 | 32.4